Loss of ethylene, calculated barrier and reaction energy (electronic energies, gas phase; products apart; closed-shell steps only; from a machine-learned potential, ±0.6 kcal/mol)

barrier, reaction energy in kcal/mol
C#CC(NCBr)N(C)CC → C#CC(NC)NCBr.C=C: 81, 22
C=C(N)C(CC)CCl → C/C(N)=C\CCl.C=C: 58, 25
C=C(OCF)C(C)CC → C/C=C(/C)OCF.C=C: 60, 27
CCC(=C=CCN)SC → C=C.CSC#CCCN: 61, 28
C=C=C=C(N)CCC → C=C.C=C=CC(=C)N: 57, 17
CCC1(S)C=C(C)BCS1 → C=C.CC1BCSC(S)=C1: 57, 28
BC1=C(CCC)C1 → BC1CC1=C.C=C: 57, 18
C/C=C(\N=N/C)OCC → C=C.CCC(=O)/N=N\C: 44, 4
C=CN(CC)/C(=C\N)OCC → C=C.C=C/N=C(\CN)OCC: 57, 13
C=C(N)C(CC)CCl → C/C(N)=C/CCl.C=C: 59, 23